Calculated reactions, lowest barriers found (electronic energies, gas phase; relative to separate molecules; products apart, ions in contact; closed-shell steps only)

reaction, barrier, reaction energy (kcal/mol)
C=COCC(=C)CC>>C=C(CC)CCC=O,32.6 ± 0.4,-16.5 ± 0.3
C=COCC(=C)CC>>C=C(C)CC.C=C=O,51.2 ± 0.3,3.5 ± 0.3
C=COCC(=C)CC>>C/C=C1/COC(C)C1,53.5 ± 0.4,-18.2 ± 0.3
C=COCC(=C)CC>>CCC1=COCCC1,71.6 ± 0.3,-21.8 ± 0.3
C=COCC(=C)CC>>C#C.C=C(CC)CO,82.7 ± 0.3,34.1 ± 0.3
C=COCC(=C)CC>>C=C1CCCCOC1,108.6 ± 0.3,-14.2 ± 0.3
COC[SiH2-](Cl)N=[N+]=[N-]>>COC[SiH-](=N)Cl.N#N,50.1 ± 0.7,-44.2 ± 0.6
FC1C=COC1>>F.c1ccoc1,47.2 ± 0.4,-3.8 ± 0.4
FC1C=COC1>>FC1C=CCO1,53.2 ± 0.4,-3.6 ± 0.4
FC1C=COC1>>O=C[C@H]1C[C@H]1F,58.8 ± 0.4,11.2 ± 0.4
FC1C=COC1>>C/C(F)=C\C=O,69.9 ± 0.5,-3.8 ± 0.4
FC1C=COC1>>FC1C[C]OC1,70.8 ± 0.4,41.1 ± 0.4
FC1C=COC1>>FC1CC=CO1,78.7 ± 0.5,-6.0 ± 0.4
COC(BCCO)C(=O)CN>>C=O.NC/C(O)=C/BCCO,61.2 ± 0.8,6.7 ± 0.8
COC(BCCO)C(=O)CN>>C=O.NC/C(O)=C\BCCO,64.3 ± 0.8,8.2 ± 0.8
COC(BCCO)C(=O)CN>>C=O.CBC(OC)C(=O)CN,90.1 ± 0.8,20.5 ± 0.8
C=CCO/C=C/CN>>C=CCC(C=O)CN,30.5 ± 0.6,-18.4 ± 0.6
C=CCO/C=C/CN>>C=C[CH-]/[O+]=C\CCN,55.8 ± 0.6,38.0 ± 0.6
C=CCO/C=C/CN>>C=CCO/C=[C-]/C[NH3+],68.7 ± 0.6,66.3 ± 0.6
C=CCO/C=C/CN>>NC/C=C/OC1CC1,76.5 ± 0.6,5.7 ± 0.6
C=CCO/C=C/CN>>C=CCOC=C.C=N,103.0 ± 0.6,21.9 ± 0.6
C=C(CO/C=C/C(=O)O)P(C)C>>C=C(CC(C=O)C(=O)O)P(C)C,32.0 ± 0.9,-11.0 ± 0.8
N/N=C1\C2=CC21.S=C1SNC1Cl>>S=C(N/N=C1\C2=C[C@H]21)[C@H](Cl)NS,22.5 ± 0.9,-19.8 ± 0.8
N/N=C1\C2=CC21.S=C1SNC1Cl>>ClCNSC1=[NH+][N-]C2=C(C=C2)S1,60.4 ± 0.9,-61.8 ± 0.8
C[SiH](C=O)CF>>C[Si](C)(F)C=O,51.7 ± 0.5,-64.4 ± 0.4
C[SiH](C=O)CF>>CC[SiH](F)C=O,55.2 ± 0.4,-48.6 ± 0.4
C[SiH](C=O)CF>>C/[Si](=C/O)CF,62.1 ± 0.4,25.7 ± 0.5
C[SiH](C=O)CF>>C[CH-]/[O+]=[SiH]\CF,66.0 ± 0.4,31.2 ± 0.4
C[SiH](C=O)CF>>O[C@H]1C[Si@H]1CF,69.8 ± 2.0,25.1 ± 0.4
C[SiH](C=O)CF>>C=[Si](C)C=O.F,71.8 ± 0.4,21.7 ± 0.4